[R]C1C=CCC1 with hydrogen cyanide (addition): calculated barriers against R (gas phase, electronic energies; relative to separate molecules; lowest routes found; machine-learned potential, ±3 kJ/mol)

R = carbamoyl: C#N.NC(=O)C1C=CCC1 → C=NC1C=C(C(N)=O)CC1

R,barrier / kJ/mol,reaction energy / kJ/mol
trimethylsilyl,168,-22
4-methylphenyl,174,-28
methoxy,174,-37
isopropyl,176,-20
ethyl,176,-21
methyl,176,-21
acetyl,176,-25
benzyl,177,-19
carboxy,178,-18
phenyl,178,-28
carbamoyl,179,-18
4-cyanophenyl,179,-27
oxiranyl,180,-14
aminomethyl,180,-18
methylthio,180,-23
cyanomethyl,183,-15
fluoromethyl,183,-12
acetoxy,191,-4